Calculated reaction path (gas phase, electronic energies; from a machine-learned potential, ±0.6 kcal/mol)

N=CC(O)(C=O)CN → C=N.N=C/C(O)=C\O

16
reactant, positions in Å
N -0.560 -1.537 -1.746
C -0.765 -0.741 -0.778
C 0.340 0.204 -0.395
O 1.406 0.125 -1.300
C -0.189 1.627 -0.391
O -1.193 1.964 0.191
C 0.885 -0.125 1.026
N -0.042 -0.100 2.134
H -1.361 -2.136 -1.924
H -1.687 -0.684 -0.202
H 1.180 -0.590 -1.914
H 0.440 2.344 -0.944
H 1.339 -1.113 0.951
H 1.696 0.580 1.214
H -0.703 -0.861 2.083
H -0.573 0.760 2.155

16
transition state, 39 kcal/mol above the reactant
N -0.072 -1.824 -1.797
C -0.595 -0.944 -1.024
C 0.073 0.339 -0.909
O 1.138 0.532 -1.736
C -0.519 1.420 -0.283
O -1.449 1.311 0.601
C 0.825 -0.321 1.446
N 0.000 0.334 2.225
H -0.639 -2.665 -1.845
H -1.521 -1.068 -0.466
H 1.221 -0.297 -2.236
H -0.095 2.407 -0.488
H 0.521 -1.278 1.054
H 1.869 -0.046 1.367
H -0.951 0.636 1.646
H 0.407 1.178 2.610

16
product, +18 kcal/mol relative to the reactant
N -0.238 -1.871 -1.515
C -0.658 -0.851 -0.858
C -0.251 0.463 -1.315
O 0.495 0.489 -2.458
C -0.597 1.616 -0.711
O -1.242 1.717 0.477
C 1.368 -0.317 1.835
N 0.186 -0.004 2.183
H -0.619 -2.735 -1.145
H -1.329 -0.906 -0.004
H 0.566 -0.438 -2.730
H -0.373 2.563 -1.185
H 1.651 -0.209 0.792
H 2.118 -0.690 2.528
H -0.900 1.036 1.089
H 0.041 -0.146 3.180

Bond lengths, start to saddle to product (Å; atoms in order): C3–C7 1.56, 2.56, 3.63; N8–H15 1.01, 1.15, 1.86; O6–H15 3.43, 1.34, 0.98


C=C(S[C@H](O)F)[C@]1(O)CO1 → C=C(SC(O)F)C(=O)CO

17
reactant, positions in Å
C 0.062 -1.026 -1.724
C -0.266 -0.784 -0.455
S 0.324 -1.807 0.869
C 1.868 -0.912 1.271
O 1.724 0.307 1.852
F 2.625 -0.801 0.122
C -1.172 0.341 -0.086
O -2.408 -0.109 0.313
C -0.975 1.684 -0.629
O -0.604 1.347 0.740
H 0.715 -1.847 -1.980
H -0.320 -0.401 -2.520
H 2.407 -1.562 1.956
H 1.001 0.797 1.427
H -2.779 0.545 0.911
H -0.135 1.896 -1.278
H -1.826 2.347 -0.697

17
transition state, 31 kcal/mol above the reactant
C -0.191 -1.218 -1.966
C -0.322 -1.011 -0.648
S 0.348 -2.064 0.591
C 1.538 -0.830 1.359
O 1.021 0.165 2.080
F 2.311 -0.351 0.321
C -1.019 0.184 -0.186
O -1.864 0.058 0.767
C -0.617 1.590 -0.513
O -0.347 1.972 0.790
H 0.307 -2.100 -2.339
H -0.620 -0.525 -2.679
H 2.160 -1.463 1.990
H 0.574 0.892 1.530
H -1.844 0.984 1.161
H 0.246 1.581 -1.185
H -1.440 2.147 -0.986

17
product, -13 kcal/mol relative to the reactant
C -0.521 -1.421 -2.004
C -0.400 -1.076 -0.721
S 0.511 -2.055 0.426
C 1.592 -0.819 1.250
O 1.027 0.049 2.130
F 2.286 -0.127 0.281
C -1.093 0.113 -0.139
O -2.070 0.026 0.571
C -0.463 1.480 -0.369
O -0.493 2.197 0.850
H 0.001 -2.279 -2.403
H -1.171 -0.865 -2.666
H 2.294 -1.439 1.805
H 0.564 0.784 1.695
H -1.374 2.067 1.221
H 0.575 1.390 -0.675
H -1.022 1.991 -1.160

Changing bonds at start, saddle and product (Å; atoms numbered as listed): C7–O10 1.42, 2.14, 2.38; O8–H15 0.96, 1.01, 2.25; O10–H15 2.32, 1.83, 0.97